Isomers by computed energy, kcal/mol (electronic energies, gas phase; best shapes found)

| isomer | energy |
|---|---|
| C[Si](C)(C)C(F)CC(N)=O | 0.0 |
| C[Si](C)(C)C(F)CC(=N)O | 12.9 ± 0.7 |
| C[Si](C)(C)O[C@@]1(N)C[C@H]1F | 13.7 ± 0.7 |
| C[Si](C)(C)C(F)/C=C(\N)O | 22.4 ± 0.7 |

| isomer | energy |
|---|---|
| C[C@@H]1CS[C@@H]2C(=O)S[C@H]12 | 0.0 |
| O=C1C[C@@H]2CS[C@H]1[C@@H]2S | 2.6 ± 0.6 |
| OC1=C[C@@H]2CS[C@H]1[C@@H]2S | 18.1 ± 0.6 |
| OC1=CSCC(C=S)C1 | 25.5 ± 0.6 |
| [O-]/C=C/[C@@H]1C[S+]=C[C@@H]1S | 70.8 ± 2.1 |